Calculated relative energies of isomers, kcal/mol (gas phase, electronic energies; best shapes found; ±0.6 kcal/mol)

| isomer | energy |
|---|---|
| CCC(O)CC(=O)CN | 0 |
| C=C(CN)OC(O)CC | 14 |
| CC[C@@H](O)O[C@]1(C)CN1 | 21 |